Isomers by computed energy, eV (electronic energies, gas phase; best shapes found; from a machine-learned potential, ±0.015 eV)

isomer,energy
C=C(C)CC(=S)CC(=O)O,0.00
O=C(O)/C=C(\S)CC1CC1,0.18
O=C(O)CC(=S)CC1CC1,0.32
O=C(O)C/C(S)=C\C1CC1,0.44
OC1C/C(=C\C2CC2)SO1,1.63

---

isomer,energy
CC(Cl)C=S,0.00
S=CCCCl,0.07
S/C=C\CCl,0.09
S/C=C/CCl,0.09
S[C@H]1C[C@@H]1Cl,0.45
ClSC1CC1,0.46